COC/C=C/CCl with 7 partners: lowest calculated barriers found (gas phase, no zero-point energy; relative to separate molecules; ±0.7 kcal/mol)

- methyl vinyl ether → CO/C=C\[C@H](CCl)[C@H](C)OC (barrier 36.1 kcal/mol, reaction energy -25.0 kcal/mol)
- 2-methoxybutadiene → COC[C@H]1CC(OC)=CC[C@@H]1CCl (barrier 25.6 kcal/mol, reaction energy -44.5 kcal/mol)
- hydrogen cyanide → COCC(C=N)/C=C\Cl (barrier 35.4 kcal/mol, reaction energy -9.7 kcal/mol)
- silane → COCC([SiH3])CCCl (barrier 52.8 kcal/mol, reaction energy -29.6 kcal/mol)
- dimethylborane → COCCC(CCl)B(C)C (barrier 3.5 kcal/mol, reaction energy -32.5 kcal/mol)
- hydrogen sulfide → COCC(S)CCCl (barrier 47.6 kcal/mol, reaction energy -22.5 kcal/mol)
- ozone → COC[C@H]1OOO[C@@H]1CCl (barrier 3.4 kcal/mol, reaction energy -58.3 kcal/mol)